Computed reactions, easiest found (gas phase, no zero-point energy; products apart; ±3 kJ/mol)

reaction, barrier, reaction energy (kJ/mol)
CC1=CC/C(=C(\F)S)C1 >> CC1=CCC(=C=S)C1.F  201  49